Calculated relative energies of isomers, kcal/mol (gas phase, electronic energies; best shapes found; machine-learned potential)

CCSCC1=NOC1=O < CCSCC(=C=O)N=O < CCS/C=C(/C=O)N=O < CC/[S+]=C\C(=C=O)[N-]O < CC/[S+]=C/C(=C=O)[N-]O
0.0, 14.0 ± 0.6, 14.1 ± 0.6, 43.9 ± 2.1, 46.7 ± 0.6

---

CCC(=C=CN)N[SiH3] < CCC(N)([SiH3])C=C=N < CCC1(N)[SiH2]/C1=C\N < CCC(N)([SiH3])C#CN < CCC([NH3+])([SiH3])C#C[NH-]
0.0, 12.0 ± 0.6, 20.7 ± 0.6, 22.8 ± 0.6, 61.9 ± 0.6

---

CS(=O)CC(=O)C(=O)CBr < CS(=O)CC(=O)/C(O)=C/Br < CS(=O)/C=C(/O)C(=O)CBr < C[S+](O)/C=C(\[O-])C(=O)CBr < C[S+]1C=C([O-])C(O)(CBr)O1 < [CH2-][S+]1CC(=O)C(O)(CBr)O1 < [CH2-][S+]1CC(O)(C(=O)CBr)O1 < [CH2-][S+](O)CC(=O)C(=O)CBr
0.0, 0.5 ± 0.7, 6.5 ± 0.7, 8.3 ± 0.7, 17.1 ± 0.7, 17.5 ± 0.7, 25.8 ± 0.7, 28.3 ± 0.7

---

CC1CCNSCC1 < C=CC(C)CCSN < C[C@@H]1C[C@@H]1CCSN
0.0, 12.5 ± 0.6, 17.8 ± 0.6